Computed activation energies (gas phase, no zero-point energy; relative to separate molecules; ±0.6 kcal/mol)

Reactions of C#N.CN(C)/C=C/Br

| product | barrier (kcal/mol) |
|---|---|
| CN(C)C(C#N)CBr | 26.8 |
| CN(C)[C@H]1N=C[C@@H]1Br | 42.2 |